Computed reactions, easiest found (gas phase, electronic energies; closed-shell steps only; machine-learned potential)

Reactions of OCC[CH+]c1ccccc1
- C1=CC2OCCCC2=C[CH+]1: barrier 314 ± 9 kJ/mol, ΔE = 50 ± 2 kJ/mol